Calculated reaction path (gas phase, no zero-point energy; from a machine-learned potential, ±0.5 kcal/mol)

CC#CC(=C=S)OC → C=C=C1C(S)=C1OC

14
reactant, positions in Å
C -0.1 -3.1 1.3
C -0.1 -1.8 0.7
C -0.1 -0.7 0.2
C -0.1 0.6 -0.4
C -0.9 0.8 -1.4
S -1.9 1.1 -2.6
O 0.7 1.5 0.2
C 0.6 2.8 -0.5
H 0.9 -3.6 1.2
H -0.8 -3.8 0.8
H -0.4 -3.1 2.4
H 1.3 3.5 0.1
H 0.9 2.7 -1.5
H -0.4 3.2 -0.4

14
transition state, 48.8 kcal/mol above the reactant
C -0.6 -2.9 0.7
C 0.1 -1.8 0.9
C 0.5 -0.6 0.8
C 0.5 0.7 0.3
C -0.5 0.3 -0.6
S -1.5 -0.7 -1.4
O 1.1 1.8 0.6
C 0.8 2.9 -0.3
H -0.1 -3.7 0.1
H -1.3 -1.8 -0.6
H -1.4 -3.2 1.3
H 1.4 3.7 0.0
H 1.0 2.6 -1.3
H -0.2 3.1 -0.2

14
product, 30.8 kcal/mol relative to the reactant
C 0.2 -3.0 1.6
C 0.1 -1.9 1.0
C -0.0 -0.8 0.3
C 0.2 0.6 0.0
C -0.7 0.0 -0.7
S -1.8 0.0 -2.0
O 0.9 1.7 0.4
C 0.6 2.8 -0.4
H 1.0 -3.8 1.3
H -2.2 -1.2 -1.9
H -0.4 -3.3 2.5
H 1.3 3.6 -0.1
H 0.9 2.6 -1.5
H -0.4 3.1 -0.4

Changing bonds at start, saddle and product (Å; atoms numbered as listed): C1-H10 1.09, 1.87, 4.62; C3-C5 2.38, 1.96, 1.47; S6-H10 5.99, 1.44, 1.34


CCBCOC → B=COC.CC (loss of ethane)

17
reactant, positions in Å
C -0.5 2.2 -2.0
C -0.6 0.7 -1.5
B -0.3 0.6 0.1
C 0.2 -0.8 0.6
O 0.3 -0.8 2.0
C 0.8 -2.0 2.5
H -1.1 2.9 -1.5
H -0.8 2.2 -3.1
H 0.5 2.5 -2.0
H -0.1 0.0 -2.1
H -1.7 0.4 -1.5
H -0.5 1.5 0.8
H 1.2 -0.9 0.2
H -0.4 -1.6 0.2
H 0.9 -2.0 3.6
H 0.2 -2.9 2.2
H 1.8 -2.2 2.1

17
transition state, 53.2 kcal/mol above the reactant
C -0.7 2.0 -1.7
C -0.8 0.5 -1.5
B -0.7 0.4 0.4
C 0.3 -0.6 0.8
O 0.8 -0.7 2.0
C 1.6 -1.9 2.2
H -1.6 2.5 -1.2
H -0.7 2.2 -2.8
H 0.2 2.3 -1.3
H 0.0 -0.1 -1.8
H -1.7 0.1 -2.0
H -1.2 1.3 0.9
H 0.6 -1.4 0.1
H -1.4 -0.2 -0.5
H 2.0 -1.8 3.2
H 1.0 -2.8 2.2
H 2.4 -1.9 1.5

17
product, 51.2 kcal/mol relative to the reactant
C -1.4 2.0 -2.0
C -0.7 0.6 -1.8
B 0.1 0.6 1.1
C 0.9 -0.5 1.1
O 1.6 -0.9 2.2
C 1.4 -2.3 2.5
H -2.5 1.9 -2.0
H -1.1 2.4 -2.9
H -1.1 2.7 -1.2
H 0.4 0.7 -1.8
H -1.0 -0.1 -2.6
H -0.5 1.7 1.1
H 0.9 -1.2 0.2
H -1.0 0.1 -0.9
H 2.1 -2.5 3.4
H 0.4 -2.4 2.8
H 1.7 -2.9 1.7

Changing bonds at start, saddle and product (Å; atoms numbered as listed): C2-B3 1.56, 1.86, 2.99; C4-H14 1.10, 2.13, 2.81; C2-H14 2.90, 1.31, 1.09